Computed reactions, easiest found (gas phase, electronic energies; products apart, ions in contact; closed-shell steps only; from a machine-learned potential)

reaction, barrier, reaction energy (kcal/mol)
C=CCCC(=O)CC=O >> O=C1CC=CCC(O)C1  43 ± 1  -10 ± 1
C=CCCC(=O)CC=O >> CC1CC/C(=C/C=O)O1  48 ± 1  -11 ± 1
C=CCCC(=O)CC=O >> CC1CC/C(=C\C=O)O1  49 ± 1  -12 ± 1
C=CCCC(=O)CC=O >> C=CCOC(=C)CC=O  50 ± 1  19 ± 1
C=CCCC(=O)CC=O >> C=CCC/C(O)=C\C=O  57 ± 1  4 ± 1
C=CCCC(=O)CC=O >> C=CCC/C(O)=C/C=O  59 ± 1  -5 ± 1
C=CCCC(=O)CC=O >> C=CCCC(=O)/C=C/O  63 ± 1  3 ± 1
C=CCCC(=O)CC=O >> O=CCC1(O)CC=CC1  63 ± 1  -6 ± 1
C=CCCC(=O)CC=O >> O=CCC1=CCCCO1  66 ± 1  -4 ± 1
C=CCCC(=O)CC=O >> CC1CC=C(CC=O)O1  66 ± 1  -4 ± 1
CC#CCC(=O)CC(=O)O >> C=C(O)CC#CC.O=C=O  28 ± 1  5 ± 1
CC#CCC(=O)CC(=O)O >> C=C=CC.O=C=CC(=O)O  61 ± 1  25 ± 1
CC#CCC(=O)CC(=O)O >> Cc1ccc(CC(=O)O)o1  62 ± 1  -29 ± 1
CC#CCC(=O)CC(=O)O >> CC1=C=CC(=O)CC(O)O1  74 ± 1  28 ± 1
[N-]=[N+]=NC(=O)CC(=O)CC=O >> O=CCC(=O)Cc1nnno1  19 ± 1  15 ± 1
[N-]=[N+]=NC(=O)CC(=O)CC=O >> N#N.O=C=NCC(=O)CC=O  27 ± 1  -53 ± 1
[N-]=[N+]=NC(=O)CC(=O)CC=O >> O=C=CC(=O)CC=O.[N-]=[N+]=N  58 ± 1  28 ± 1
[N-]=[N+]=NC(=O)CC(=O)CC=O >> [N-]=[N+]=NC(=O)C/C(O)=C\C=O  61 ± 1  5 ± 1
[N-]=[N+]=NC(=O)CC(=O)CC=O >> O=C=N/N=N\CC(=O)CC=O  72 ± 1  19 ± 1
O=C(CF)COC(F)(F)F >> O/C(=C/OC(F)(F)F)CF  69 ± 1  10 ± 1
O=C(CF)COC(F)(F)F >> O/C(=C/F)COC(F)(F)F  71 ± 1  9 ± 1
O=C(CF)COC(F)(F)F >> O=C(CF)CF.O=C(F)F  82 ± 1  12 ± 1
O=C(CF)COC(F)(F)F >> COC(F)(F)F.O=C=CF  92 ± 1  39 ± 1
O=C(CF)COC(F)(F)F >> CF.O=C=COC(F)(F)F  94 ± 1  39 ± 1
CC(=O)CC(=O)CC(=O)OO >> CC(=O)CC(=O)/C=C(\O)OO  38 ± 1  16 ± 1
CC(=O)CC(=O)CC(=O)OO >> CC(=O)C/C(O)=C\C(=O)OO  60 ± 1  4 ± 1
CC(=O)CC(=O)CC(=O)OO >> C=C1CC(O)(CC(=O)OO)O1  63 ± 1  22 ± 1
CC(=O)CC(=O)CC(=O)OO >> CC(=O)C/C(O)=C/C(=O)OO  69 ± 1  -1 ± 1
C=CCCC(=O)CCl >> C=CCOC(=C)CCl  51 ± 1  19 ± 1
C=CCCC(=O)CCl >> CC1CC/C(=C\Cl)O1  51 ± 1  -4 ± 1
C=CCCC(=O)CCl >> OC1(CCl)CC=CC1  61 ± 1  -9 ± 1
C=CCCC(=O)CCl >> ClC[C@@]12CC[C@@H](C1)O2  63 ± 1  10 ± 1
C=CCCC(=O)CCl >> C=CCC/C(O)=C\Cl  66 ± 1  11 ± 1
C=CCCC(=O)CCl >> CC1CC=C(CCl)O1  66 ± 1  -4 ± 1
C=CCCC(=O)CCl >> ClCC1=CCCCO1  66 ± 1  -5 ± 1
C=CCCC(=O)CCl >> C=CC=C.O=CCCl  70 ± 1  27 ± 1
C=CCCC(=O)CCl >> C=CC/C=C(\O)CCl  75 ± 1  8 ± 1
COCC(=O)CC(=O)N=[N+]=[N-] >> COCC(=O)CN=C=O.N#N  29 ± 1  -54 ± 1
COCC(=O)CC(=O)N=[N+]=[N-] >> COCC(=O)C=C=O.[N-]=[N+]=N  59 ± 1  26 ± 1
COCC(=O)CC(=O)N=[N+]=[N-] >> C=C(O)CC(=O)N=[N+]=[N-].C=O  63 ± 1  19 ± 1
COCC(=O)CC(=O)N=[N+]=[N-] >> C=C=O.COCC(=O)N=[N+]=[N-]  70 ± 1  28 ± 1
COCC(=O)CC(=O)N=[N+]=[N-] >> COCC(=O)C/N=N\N=C=O  74 ± 1  19 ± 1
O=C(CS)C[N+](=O)[O-] >> O=C1CS[N+]([O-])(O)C1  43 ± 1  21 ± 1
O=C(CS)C[N+](=O)[O-] >> C=[N+]([O-])OC(=O)CS  48 ± 1  10 ± 1
O=C(CS)C[N+](=O)[O-] >> O=C(/C=[N+](/[O-])O)CS  61 ± 1  3 ± 1
O=C(CS)C[N+](=O)[O-] >> O=NOCC(=O)CS  65 ± 1  1 ± 1
O=C(CS)C[N+](=O)[O-] >> C=[N+]([O-])OCC(=O)S  65 ± 1  15 ± 1
O=C(CS)C[N+](=O)[O-] >> O=C1CO[N+](=O)C1.[SH-]  91 ± 2  60 ± 2
C[Si](C)(C)CC(=O)Cc1ccc(Cl)cc1 >> C[Si](C)(C)C/C(O)=C\c1ccc(Cl)cc1  67 ± 1  11 ± 1
CC(=O)OCC(=O)CN >> CC1(O)OC=C(CN)O1  48 ± 1  17 ± 1
CC(=O)OCC(=O)CN >> CC1(O)OC/C(=C/N)O1  52 ± 1  15 ± 1
CC(=O)OCC(=O)CN >> C=C1OCC(O)(CN)O1  56 ± 1  18 ± 1
CC(=O)OCC(=O)CN >> CC(=O)OC/C(O)=C\N  68 ± 1  8 ± 1
CC(=O)OCC(=O)CN >> CC(=O)O/C=C(/O)CN  70 ± 1  11 ± 1
CC(=O)OCC(=O)CN >> C=C(O)OCC(=O)CN  76 ± 1  28 ± 1
CC(=O)OCC(=O)CN >> CC(=O)O/C=C(\O)CN  77 ± 1  9 ± 1
CC(=O)OCC(=O)CN >> C[C]O.NCC(=O)C=O  100 ± 1  85 ± 1
CC(=O)OCC(=O)Cc1ccc(Cl)cc1 >> CC=O.O=CC(=O)Cc1ccc(Cl)cc1  83 ± 1  34 ± 1
NC(=O)CC(=O)CC1CO1 >> N=C(O)CC(=O)CC1CO1  46 ± 1  13 ± 1
NC(=O)CC(=O)CC1CO1 >> NC(=O)CC(=O)/C=C\CO  54 ± 1  -11 ± 1
NC(=O)CC(=O)CC1CO1 >> N/C(O)=C\C(=O)CC1CO1  54 ± 1  8 ± 1
NC(=O)CC(=O)CC1CO1 >> NC(=O)CC(=O)CCC=O  61 ± 2  -24 ± 1
NC(=O)CC(=O)CC1CO1 >> CC(=O)CC(=O)CC(N)=O  61 ± 2  -29 ± 1
NC(=O)CC(=O)CC1CO1 >> [NH3+]/C([O-])=C\C(=O)CC1CO1  65 ± 1  21 ± 1
NC(=O)CC(=O)CC1CO1 >> CC(=O)CC1CO1.N=C=O  84 ± 1  16 ± 1
NC(=O)CC(=O)CC1CO1 >> CC1CO1.NC(=O)C=C=O  86 ± 1  25 ± 1